Addition, calculated (electronic energies, gas phase; relative to separate molecules; closed-shell steps only; machine-learned potential, ±0.8 kcal/mol)

(barrier; kcal/mol)
C=C/N=N/C.CNSS | CN/N=C\CSSNC | 15.1
NN1C(=O)ON1O.O/C=C1/CCS1 | NN1N(O)O[C@]1(O)[C@]1(C=O)CCS1 | 23.1
C/C(S)=C\C#N.OC/C=C/CS | CC(=S)[C@H](C#N)[C@@H](CO)CCS | 25.0
C=CC(N)SC.CON=C=C=O | C=CC(NC(=O)/C=N/OC)SC | 25.8
C/C(N)=C(/C)N.N=C(S)C(N)Cl | CC(=N)[C@](C)(N)[C@](N)(S)[C@H](N)Cl | 26.0
C/C=C(\Br)NC.C=C1CC1Cl | C/N=C(/Br)[C@H](C)[C@@]1(C)C[C@@H]1Cl | 29.1
C#CPCOC.CC(=S)OC#N | COCP=C=CC(=N)OC(C)=S | 29.1
C/C=C(\Cl)C#N.CB1C/C1=C/Br | C=C[C@](Cl)(C#N)[C@]1(CBr)CB1C | 31.8
C/C(O)=C1/CP1.CC(C)=NCBr | CC(C)(/N=C/Br)[C@](C)(O)[C@H]1CP1 | 32.1
C/C=C/C1C=C1.O=C1OC(=O)C1=S | C/C=C/C1=C[C@H]1O[C@H]1OC(=O)C1=S | 33.6
C=CC/C=C\Br.[C-]#[N+]C(N)C=N | N=C/C(N)=N\[C]CCC/C=C\Br | 36.1
ClC1(Cl)N2CN21.S=C(S)C1=CC1 | SC(S)=C1CC1C1N2N1C2(Cl)Cl | 42.7
C/C=C/C=O.CCC(=S)CP | C/C=C/COS/C(=C\P)CC | 47.2
C/C(S)=C\C#N.OC/C=C/CS | C/C(S)=C\C(=N)SC/C=C/CO | 47.3
C=CC1=C(S)C1.O=NSC1CN1 | C/C=C1/C[C@]1(S)[C@@H]1N[C@@H]1SN=O | 58.2